Isomers by computed energy, kcal/mol (gas phase, electronic energies; best shapes found; machine-learned potential)

C[C@H]1CCC[C@@H](F)C1 < C[C@H]1CCC[C@H](F)C1 < C[C@H]1CCC[C@@H]1CF < FCCC1CCCC1 < C=CCC(C)CCF
0.0, 0.1 ± 0.6, 9.3 ± 0.6, 10.9 ± 0.6, 26.0 ± 0.6

FC(F)(F)OCOCc1cccs1 < C=C=CC(=S)COCOC(F)(F)F < FC(F)(F)OCOCC=C=CC=S
0.0, 46.0 ± 0.9, 47.3 ± 0.9

NC1=PCC1F < NC1=C(F)CP1 < C=C(F)C(N)=P < N[C@H]1P2C[C@]12F < NC1=C(CF)P1 < N=C=C(F)CP < FC1=[C-][NH2+]PC1
0.0, 6.6 ± 0.4, 7.0 ± 0.4, 18.4 ± 0.4, 25.0 ± 0.4, 27.9 ± 0.4, 48.9 ± 0.4

CC(=O)[C@]12C[C@H]1[C@@H]2C < CC1=C2C[C@H]2[C@H](C)O1 < C=C=C1C[C@H]1[C@H](C)O
0.0, 21.5 ± 0.3, 21.9 ± 0.3

CC(O)OC(=O)CO < CC(O)(CO)OC=O < O=C(CO)CC(O)O < O=CCC(O)(O)CO < OC[C@]1(O)C[C@@H](O)O1
0.0, 4.2 ± 0.3, 11.8 ± 0.3, 12.0 ± 0.3, 23.3 ± 0.3

C=CC(=O)C(C)C(C)(C)C < C=C/C(=C\C(C)(C)C)OC < COC1=CCC1C(C)(C)C
0.0, 21.8 ± 0.4, 23.8 ± 0.4